Calculated reactions, lowest barriers found (electronic energies, gas phase; reactants and products apart; from a machine-learned potential)

Reactions of N=Cc1ccc(Cl)cc1.c1cc[nH]c1
→ ClC1=C[C@@H]2C(=CN[C@H]3NC=C[C@H]32)C=C1: barrier 1.90 ± 0.04 eV, ΔE 0.60 ± 0.04 eV
→ N=C[C@]12C=C[C@](Cl)(C=C1)[C@@H]1C=CN[C@@H]12: barrier 2.06 ± 0.04 eV, ΔE 1.05 ± 0.04 eV
→ ClC1=CC/C(=C\Nc2ccc[nH]2)C=C1: barrier 2.88 ± 0.04 eV, ΔE 0.50 ± 0.04 eV


Reactions of N=CC(N)=O.c1cc[nH]c1
→ NC(=O)[C@@H]1N[C@@H]2C=C[C@H]1N2: barrier 1.15 ± 0.03 eV, ΔE 0.22 ± 0.03 eV
→ NC(=O)[C@@H](N)[C@@H]1C=CC=N1: barrier 1.67 ± 0.03 eV, ΔE -0.39 ± 0.03 eV
→ N=C[C@@]1(N)O[C@H]2C=C[C@@H]1N2: barrier 1.68 ± 0.03 eV, ΔE 1.24 ± 0.03 eV
→ N=CC(N)(O)n1cccc1: barrier 1.83 ± 0.03 eV, ΔE 0.17 ± 0.03 eV
→ C1=CCN=C1.N=CC(N)=O: barrier 1.83 ± 0.03 eV, ΔE 0.64 ± 0.03 eV
→ N=CC(=N)OC1C=CNC1: barrier 2.14 ± 0.03 eV, ΔE 0.95 ± 0.03 eV
→ NC(=O)/C=N\C1CC=CN1: barrier 2.40 ± 0.03 eV, ΔE 0.40 ± 0.03 eV


Reactions of N=Cc1cccs1.c1cc[nH]c1
→ C1=C[C@@H]2N[C@H]1N[C@@H]2c1cccs1: barrier 1.23 ± 0.04 eV, ΔE 0.38 ± 0.04 eV
→ N=CC1=C[C@@H]2[C@H](S1)[C@H]1C=C[C@@H]2N1: barrier 1.43 ± 0.04 eV, ΔE 0.54 ± 0.04 eV
→ N=C(c1cccs1)C1C=CCN1: barrier 2.39 ± 0.04 eV, ΔE 0.02 ± 0.04 eV
→ N=C[C@@]1([C@@H]2C=CN=C2)CC=CS1: barrier 2.58 ± 0.04 eV, ΔE 0.71 ± 0.04 eV
→ C1=CC(/N=C\c2cccs2)NC1: barrier 2.62 ± 0.04 eV, ΔE 0.40 ± 0.04 eV
→ N=CC1(c2cc[nH]c2)C=CCS1: barrier 2.74 ± 0.04 eV, ΔE -0.04 ± 0.04 eV


Reactions of CC#CC=N.[SiH4]
→ CC=C=CN[SiH3]: barrier 1.27 ± 0.02 eV, ΔE -1.63 ± 0.02 eV
→ CC#C/C=N\[SiH3].[H][H]: barrier 1.89 ± 0.02 eV, ΔE -0.13 ± 0.02 eV
→ CC([SiH3])=C=CN: barrier 1.90 ± 0.02 eV, ΔE -1.15 ± 0.02 eV
→ C/C=C(/[SiH3])C=N: barrier 2.22 ± 0.02 eV, ΔE -1.91 ± 0.02 eV


Reactions of C=CC=N.[SiH4]
→ C/C=C\N[SiH3]: barrier 1.02 ± 0.02 eV, ΔE -1.73 ± 0.02 eV
→ N/C=C\C[SiH3]: barrier 1.37 ± 0.02 eV, ΔE -1.21 ± 0.02 eV
→ C=CCN[SiH3]: barrier 2.10 ± 0.02 eV, ΔE -1.43 ± 0.02 eV
→ CC([SiH3])C=N: barrier 2.20 ± 0.02 eV, ΔE -1.24 ± 0.02 eV


Reactions of N=CCc1ccccc1.[SiH4]
→ [SiH3]NCCc1ccccc1: barrier 1.99 ± 0.03 eV, ΔE -1.61 ± 0.03 eV
→ N=CC[C@H]1C=C[C@H]([SiH3])C=C1: barrier 2.12 ± 0.03 eV, ΔE 0.27 ± 0.03 eV
→ N=CCC1([SiH3])C=CCC=C1: barrier 2.12 ± 0.03 eV, ΔE 0.29 ± 0.03 eV
→ N=CCC1=CCC=CC1[SiH3]: barrier 2.15 ± 0.03 eV, ΔE 0.16 ± 0.03 eV


Reactions of N=Cc1ccncc1.[SiH4]
→ N=CC1=CC([SiH3])N=CC1: barrier 1.87 ± 0.03 eV, ΔE -0.10 ± 0.03 eV
→ N=CC1=CCN=CC1[SiH3]: barrier 1.87 ± 0.03 eV, ΔE 0.06 ± 0.03 eV
→ [SiH3]N/C=C1/C=CN=CC1: barrier 2.01 ± 0.03 eV, ΔE -0.63 ± 0.03 eV
→ N/C=C1/C=CN=CC1[SiH3]: barrier 2.15 ± 0.03 eV, ΔE -0.14 ± 0.03 eV
→ N=CC1C=CN([SiH3])C=C1: barrier 2.35 ± 0.03 eV, ΔE -0.47 ± 0.03 eV
→ N=CC1([SiH3])C=CNC=C1: barrier 2.61 ± 0.03 eV, ΔE 0.08 ± 0.03 eV


Reactions of COC(=O)C=N.[SiH4]
→ COC(C=N)O[SiH3]: barrier 1.74 ± 0.02 eV, ΔE -1.01 ± 0.02 eV
→ CO/C(=C/N)O[SiH3]: barrier 1.99 ± 0.02 eV, ΔE -1.00 ± 0.02 eV
→ CO[SiH3].N=CC=O: barrier 2.02 ± 0.02 eV, ΔE -0.47 ± 0.02 eV
→ COC1(O[SiH3])CN1: barrier 2.19 ± 0.02 eV, ΔE -0.54 ± 0.02 eV
→ CO/C(O)=C/N[SiH3]: barrier 2.29 ± 0.03 eV, ΔE -0.63 ± 0.02 eV


Reactions of N=CCC(=O)O.[SiH4]
→ N=CCC(O)O[SiH3]: barrier 1.85 ± 0.02 eV, ΔE -0.97 ± 0.02 eV
→ O=C(O)CCN[SiH3]: barrier 2.02 ± 0.02 eV, ΔE -1.64 ± 0.02 eV
→ N=CCC(=O)O[SiH3].[H][H]: barrier 2.11 ± 0.02 eV, ΔE -0.62 ± 0.02 eV


Reactions of N=C[SiH3].[SiH4]
→ NC([SiH3])[SiH3]: barrier 1.73 ± 0.01 eV, ΔE -1.20 ± 0.01 eV
→ [SiH3]CN[SiH3]: barrier 1.87 ± 0.01 eV, ΔE -1.71 ± 0.01 eV
→ N=C([SiH3])[SiH3].[H][H]: barrier 3.33 ± 0.01 eV, ΔE 0.31 ± 0.01 eV


Reactions of N=CC(F)(F)F.[SiH4]
→ FC(F)(F)[CH-][NH2+][SiH3]: barrier 1.93 ± 0.02 eV, ΔE 0.71 ± 0.02 eV
→ FC(F)(F)CN[SiH3]: barrier 2.05 ± 0.02 eV, ΔE -1.89 ± 0.02 eV
→ N=C([SiH3])C(F)(F)F.[H][H]: barrier 3.45 ± 0.02 eV, ΔE 0.31 ± 0.02 eV


Reactions of N=Cc1ccc(C(F)(F)F)cc1.[SiH4]
→ FC(F)(F)C1=CC/C(=C\N[SiH3])C=C1: barrier 1.43 ± 0.04 eV, ΔE -0.56 ± 0.04 eV
→ N/C=C1/C=CC(C(F)(F)F)=CC1[SiH3]: barrier 1.60 ± 0.04 eV, ΔE -0.05 ± 0.04 eV
→ N=CC1=CCC(C(F)(F)F)=CC1[SiH3]: barrier 2.03 ± 0.04 eV, ΔE -0.04 ± 0.04 eV
→ N=CC1=CC([SiH3])C(C(F)(F)F)=CC1: barrier 2.08 ± 0.04 eV, ΔE 0.02 ± 0.04 eV
→ N=C[C@H]1C=C[C@@]([SiH3])(C(F)(F)F)C=C1: barrier 2.23 ± 0.04 eV, ΔE 0.34 ± 0.04 eV
→ FC(F)(F)C1=CC/C(=C/N[SiH3])C=C1: barrier 2.59 ± 0.04 eV, ΔE -0.41 ± 0.04 eV